Computed reactions, easiest found (gas phase, electronic energies; products apart)

# C=CCC(O)(CCl)C(P)=S
1. C=CCS/C(P)=C(/O)CCl; reaction energy 3 ± 1 kcal/mol   activation energy 32 ± 1 kcal/mol  ([3,3] sigmatropic shift)
2. OC1(CCl)CCCSC1=P; reaction energy -19 ± 1 kcal/mol   activation energy 36 ± 1 kcal/mol
3. C=CCC(O)(CCl)C(=P)S; reaction energy 2 ± 1 kcal/mol   activation energy 39 ± 1 kcal/mol  ([1,3] hydrogen shift)
4. C[C@H]1C[C@](O)(CCl)C(=S)P1; reaction energy -22 ± 1 kcal/mol   activation energy 45 ± 2 kcal/mol
5. C=CC.O=C(CCl)C(P)=S; reaction energy 18 ± 1 kcal/mol   activation energy 47 ± 1 kcal/mol  (loss of propene)
6. C=CC.O/C(=C\Cl)C(P)=S; reaction energy 21 ± 1 kcal/mol   activation energy 53 ± 1 kcal/mol  (loss of propene)
7. C=CC/C(=C\Cl)C(P)=S.O; reaction energy 14 ± 1 kcal/mol   activation energy 73 ± 1 kcal/mol  (loss of water)